Calculated relative energies of isomers, kcal/mol (gas phase, electronic energies; best shapes found; from a machine-learned potential)

CC1(Cl)CCC=C1CO < C=C(C)C1(Cl)CCOC1 < C=C[C@]1(Cl)COC[C@@H]1C < C=CC(Cl)(CO)C(=C)C < C=C(C)[C@]1(Cl)CO[C@H]1C
0, 12 ± 1, 14 ± 1, 22 ± 1, 27 ± 1

NN1[SiH2]OC[C@]2(N)C[C@H]12 < NN1[SiH2]OC[C@]2(N)C[C@@H]12 < N/N=C1\CC1(N)CO[SiH3] < C=C([N-]N)C(=[NH2+])CO[SiH3] < N[N-]C1=CC1([NH3+])CO[SiH3]
0, 30 ± 1, 38 ± 1, 46 ± 2, 85 ± 1

C#CC1=NC(=O)CC1=C=S < C#CC1=NC(O)=CC1=C=S < C#CC1=NC(=O)C=C1C=S < C#Cc1[nH]c([O-])cc1C#[S+] < O=C1CC#CSC=C=C=N1 < C#C/C(N=C=O)=C1/CC1=S
0, 5 ± 1, 7 ± 1, 16 ± 2, 26 ± 1, 32 ± 1

FC1(CBr)CCO1 < OCC/C(F)=C/Br < OCC/C=C(\F)Br
0, 3 ± 1, 6 ± 1

C[C@]1(C#N)[C@@H](N)NCC1(F)F < CC(C#N)(C=N)C(F)(F)CN < C[C@@]12[C]NN(CC1(F)F)[C@@H]2N
0, 12 ± 1, 61 ± 1

C=CC(Br)B(O)O ≈ OB(O)/C=C/CBr < OB(O)C/C=C/Br < OB1OC1CCBr
0, 0, 3 ± 1, 31 ± 1